Loss of hydrogen bromide, calculated barrier and reaction energy (gas phase, electronic energies; products apart; closed-shell steps only; from a machine-learned potential)

(barrier, reaction energy; eV)
CC(=O)/C(=C/Br)C(=O)ON → Br.CC(=O)c1c[nH]oc1=O: 1.48 ± 0.03, -0.38 ± 0.03
C/C([SiH3])=C(/C)CBr → Br.C=C(C)C(=C)[SiH3]: 1.76 ± 0.02, 0.85 ± 0.02
C/C(Br)=C(/CN)C(C)(C)N → Br.C=C=C(CN)C(C)(C)N: 2.39 ± 0.03, 1.22 ± 0.03
CC(C)(F)NOCBr → Br.CC1(F)CCON1: 2.95 ± 0.02, 0.32 ± 0.02
C=NCC(C)CBr → Br.[C-]#[N+]CC(C)C: 3.07 ± 0.02, 0.61 ± 0.02
C=CC(=C)Br → Br.C=C=C=C: 3.35 ± 0.09, 1.81 ± 0.02